Loss of hydrogen bromide, calculated (electronic energies, gas phase; products apart; closed-shell steps only)

(barrier, reaction energy; kcal/mol)
- C/N=C1\C[C@@H](Br)[C@]1(C)O → Br.C/N=C1\C=CC1(C)O: 63 ± 1, 26 ± 1
- COC(=C=CF)CBr → Br.C=C(C#CF)OC: 55 ± 1, 34 ± 1
- O=C1SC=C(F)CC1Br → Br.O=c1ccc(F)cs1: 56 ± 1, 7 ± 1
- C[C@@H](Br)[C@H]1O[C@@H]1C → Br.C/C=C1\OC1C: 65 ± 2, 29 ± 1
- CCC(Br)OBr → Br.C/C=C\OBr: 44 ± 1, 22 ± 1
- CCP(C)C(C)CBr → Br.C=C(C)P(C)CC: 55 ± 1, 19 ± 1
- CCCC(C)(C#N)CCBr → Br.C=CC(C)(C#N)CCC: 61 ± 1, 20 ± 1
- ClCC1=CC(Br)N1 → Br.ClCC1=CC=N1: 45 ± 1, 47 ± 1
- CCOC/C(O)=C(\Br)CC → Br.CC=C=C(O)COCC: 76 ± 1, 35 ± 1
- BCN(S)[C@@H]1OCN[C@]1(F)Br → BCN(S)C1OCN=C1F.Br: 25 ± 1, 10 ± 1
- C[C@@H](Br)[C@H]1O[C@@H]1C → Br.C=C[C@H]1O[C@@H]1C: 54 ± 1, 23 ± 1
- CC1(F)OCC=C=C1Br → Br.CC1(F)C#CC=CO1: 64 ± 1, 28 ± 1